Isomers, calculated energies in kJ/mol (gas phase, electronic energies; best shapes found; ±1.8 kJ/mol)

isomer,energy
CO/C=N\[SiH2]C,0
CN(C=O)C[SiH3],33
CO/C=N/C[SiH3],111
COCN1C[SiH2]1,174
CO/C=[NH+]/C[SiH2-],323